Loss of hydrogen cyanide, calculated (gas phase, electronic energies; products apart; closed-shell steps only)

(barrier, reaction energy; kcal/mol)
- C=NSC1=C(C)SC1 → C#N.CC1SCC1=S: 35 ± 1, -3 ± 1
- CCC(N)(Br)CC=N → C#N.CCC(C)(N)Br: 109 ± 2, +8 ± 1
- C/C=N\CC(C)CC=N → C#N.C/C=N\CC(C)C: 103 ± 1, +9 ± 1
- N=CCC/C=C(/F)CP → C#N.CC/C=C(/F)CP: 103 ± 1, +9 ± 1
- N#CO[SiH](N)Cl → C#N.N[Si](=O)Cl: 69 ± 1, +18 ± 1